Isomers by computed energy, kJ/mol (electronic energies, gas phase; best shapes found; machine-learned potential, ±2 kJ/mol)

| isomer | energy |
|---|---|
| CC(C=O)C(=N)F | 0 |
| CC1=C(F)NOC1 | 211 |
| CC1=C(F)[N-][OH+]C1 | 396 |

| isomer | energy |
|---|---|
| C=C1CB(S)C(=C)C1=C | 0 |
| C=C1C(=C)C2(C)[BH-]3C1[S+]32 | 69 |
| C=C1[BH-]2C3[S+]2C3(C)C1=C | 73 |
| C=C1[BH-]2[SH+]C2C(=C)C1=C | 109 |
| C=C1[BH-]2C3C(=C)C1(C)[S+]23 | 136 |
| C=C1C2=C(CC2)[BH-]2[SH+]C21 | 177 |
| C=C1[BH-]2[SH+]C2C2=C1CC2 | 188 |

| isomer | energy |
|---|---|
| CNC(=O)C(C)F | 0 |
| C/N=C(\F)C(C)O | 76 |
| C=CC(O)(F)NC | 93 |
| CN[C@]1(F)O[C@H]1C | 147 |

| isomer | energy |
|---|---|
| C=C1C=C1[SiH2]C | 0 |
| C[SiH2]C1=CC=C1 | 50 |
| C[SiH2]C1=C2CC21 | 93 |

| isomer | energy |
|---|---|
| CC[C@@H](N)[C@@H](C)C(C)=O | 0 |
| C=C(O)[C@H](C)[C@H](N)CC | 31 |
| CC[C@H]1N[C@](C)(O)[C@@H]1C | 51 |

| isomer | energy |
|---|---|
| O=CN/C=C\CS | 0 |
| N/C=C\CSC=O | 15 |
| N=CCCSC=O | 27 |
| OC1NC=CCS1 | 29 |
| O/C=N\C=C/CS | 54 |
| C=C/C=[NH+]\C(O)[S-] | 160 |